Calculated reaction energies (gas phase, no zero-point energy; reactants and products apart; closed-shell steps only; machine-learned potential)

CC1N[C:1](=[NH:2])[O:3]C(=S)O1>>CC(N[C:1]#[N:2])OC(=S)[OH:3]
broken C1–O3, N2–H4; formed O3–H4
ΔE 0 ± 3 kJ/mol

CC1OC(=S)OC(=[NH:2])[NH:1]1>>CC1OC(=S)OC([NH2:2])=[N:1]1
broken N1–H3; formed N2–H3
ΔE -26 ± 3 kJ/mol

CC1O[C:2](=[S:3])OC(=N)[NH:1]1>>C[C@H]1O[C@:2]2([SH:3])OC(=N)[N:1]12
broken N1–H4; formed N1–C2, S3–H4
ΔE +142 ± 3 kJ/mol


CCC[CH:3](C=[CH2:4])[C:2]#[CH:1]>>CCC[C:3]1=C[CH2:4][CH:1]=[CH:2]1
broken C3–H5; formed C1–C4, C2–H5
ΔE -154 ± 1 kJ/mol

CCC[CH:2](C#[CH:1])[CH:3]=[CH2:4]>>CCC[CH:2]=C=[CH2:1].[CH:3]#[CH:4]
broken C2–C3, C4–H5; formed C1–H5
ΔE +156 ± 1 kJ/mol

C=CC(CC[CH3:3])[C:2]#[CH:1]>>C=CC1CC[CH2:3][C:2]1=[CH2:1]
broken C3–H4; formed C1–H4, C2–C3
ΔE -124 ± 1 kJ/mol

C#CC(CC[CH3:3])[CH:1]=[CH2:2]>>C#C[C@@H]1CC[CH2:3][C@H:1]1[CH3:2]
broken C3–H4; formed C1–C3, C2–H4
ΔE -76 ± 1 kJ/mol


C[C@@H]1CC[C@@:1]2([OH:2])[O:3][C@@:4]2([Br:5])O1>>CC1CC[C:1](=[O:2])[C:4](=[O:3])O1.[BrH:5]
broken C1–O3, O2–H6, C4–Br5; formed Br5–H6
ΔE -53 ± 3 kJ/mol

C[C@@H]1CC[C@@:1]2([OH:2])O[C@@:3]2(Br)O1>>C[C@@H]1CC[C:1](=[O:2])O[C@@H:3](Br)O1
broken C1–C3, O2–H4; formed C3–H4
ΔE -82 ± 3 kJ/mol

C[C@@H]1C[CH2:1][C@@:2]2([OH:3])O[C@@]2(Br)O1>>C[C@H](C[CH3:1])O[C@]1(Br)O[C:2]1=[O:3]
broken C1–C2, O3–H4; formed C1–H4
ΔE +62 ± 3 kJ/mol


C1[C@H]2C[NH:2]C(=[S:1])[C@@H]12>>C1[C@H]2C[N:2]=C([SH:1])[C@@H]12
broken N2–H3; formed S1–H3
ΔE +46 ± 2 kJ/mol

S=[C:1]1[C@H]2C[C@H]2[CH2:3][NH:2]1>>S=[CH:1][C@H]1C[C@H]1[CH:3]=[NH:2]
broken C1–N2, C3–H4; formed C1–H4
ΔE +112 ± 2 kJ/mol

C1[C@@H]2[CH2:3][C@@H:4]2C(=[S:1])[NH:2]1>>C1[C@H]([CH3:3])[C@H:4]2C(=[N:2]1)[S:1]2
broken N2–H5, C3–C4; formed S1–C4, C3–H5
ΔE +179 ± 2 kJ/mol


CN(N)/[C:1](N)=[CH:2]/O>>CN(N)[CH:1](N)[C:2]O
broken C2–H3; formed C1–H3
ΔE +177 ± 2 kJ/mol

CN([NH2:1])/[C:2](N)=[CH:3]/O>>CN1[NH:1][C:2]1(N)[CH2:3]O
broken N1–H4; formed N1–C2, C3–H4
ΔE +29 ± 2 kJ/mol

CN(N)/C(=C/[OH:2])[NH2:1]>>CN(N)C(C=[O:2])=[NH:1].[H:3][H:4]
broken N1–H3, O2–H4; formed H3–H4
ΔE +83 ± 2 kJ/mol

C[N:1](N)/[C:2](=C/O)[NH2:3]>>C[NH:1]N.OC=[C:2]=[NH:3]
broken N1–C2, N3–H4; formed N1–H4
ΔE +164 ± 2 kJ/mol


C/C([OH:3])=[CH:4]/ON.O[C:2](C=S)=[CH2:1]>>CC(=[O:3])[C@H:4](ON)[C@@:2](O)(C=S)[CH3:1]
broken O3–H5; formed C1–H5, C2–C4
ΔE -108 ± 3 kJ/mol


C[C@H:1](C([C@H](O)C#N)=[NH:4])[CH2:2][OH:3]>>C/[CH:1]=C(\C(O)C#N)[NH2:4].[CH2:2]=[O:3]
broken C1–C2, O3–H5; formed N4–H5
ΔE +105 ± 3 kJ/mol

C[C@@H](CO)C(=N)[C@H:1]([OH:2])[C:3]#[N:4]>>CC(CO)C(=N)[CH:1]=[O:2].[C-:3]#[NH+:4]
broken C1–C3, O2–H5; formed N4–H5
ΔE +137 ± 3 kJ/mol

C[C@@H:1](C(=N)[C@@H](O)C#N)[CH2:2][OH:3]>>C[CH2:1]C(=N)C(O)C#N.[CH2:2]=[O:3]
broken C1–C2, O3–H4; formed C1–H4
ΔE +83 ± 3 kJ/mol

C[C@H](CO)[C:1](=N)[C@H:2](C#N)[OH:3]>>CC(CO)[CH:1]=N.N#C[CH:2]=[O:3]
broken C1–C2, O3–H4; formed C1–H4
ΔE +100 ± 3 kJ/mol

C[C@@H](CO)C([C@H](O)[C:2]#[N:3])=[NH:1]>>C[C@@H](CO)C1=[N:1][C:2](=[NH:3])[C@H]1O
broken N1–H4; formed N1–C2, N3–H4
ΔE +87 ± 3 kJ/mol

C[C@@H:1](CO)[C:2]([C@H](O)C#N)=[NH:3]>>C[CH2:1]CO.N#CC(O)[C:2]#[N:3]
broken C1–C2, N3–H4; formed C1–H4
ΔE +89 ± 3 kJ/mol


CO[CH2:1][C@:2](C)([C@H](C)C(=O)O)[F:3]>>CO/[CH:1]=[C:2](/C)C(C)C(=O)O.[FH:3]
broken C1–H4, C2–F3; formed F3–H4
ΔE +61 ± 3 kJ/mol

COC[C@@:1](C)([F:2])[C@H:3](C)C(=O)O>>COC/[C:1](C)=[C:3](/C)C(=O)O.[FH:2]
broken C1–F2, C3–H4; formed F2–H4
ΔE +75 ± 3 kJ/mol

COC[C@@](C)(F)[C@H:1](C)[C:2](=O)[OH:3]>>COCC(C)(F)[CH2:1]C.O=[C:2]=[O:3]
broken C1–C2, O3–H4; formed C1–H4
ΔE -23 ± 3 kJ/mol

COC[C@@](C)(F)[C@H:1](C)[C:2](=O)[OH:3]>>COCC(C)(F)[C:1](C)=[C:2]=O.[OH2:3]
broken C1–H4, C2–O3; formed O3–H4
ΔE +157 ± 3 kJ/mol

C[C@H](C(=O)O)[C@](C)(F)[CH2:3][O:2][CH3:1]>>CC(C(=O)O)C(C)(F)[CH3:3].[CH2:1]=[O:2]
broken C1–H4, O2–C3; formed C3–H4
ΔE +36 ± 3 kJ/mol

COC[C@:1](F)([CH3:2])[C@H:3](C)C(=O)O>>COC[C:1](F)=[CH2:2].C[CH2:3]C(=O)O
broken C1–C3, C2–H4; formed C3–H4
ΔE +115 ± 3 kJ/mol